Calculated reaction energies (gas phase, no zero-point energy; products apart; closed-shell steps only; from a machine-learned potential, ±0.7 kcal/mol)

Reactant: C/C=C(/N)C(C)(S)CC
Product: C/C=C(/N)C(C)=S.CC
Reaction energy: +13.6 kcal/mol

Reactant: C/C=C(/N)C(C)(S)CC
Product: C/C=C/N.CCC(C)=S
Reaction energy: +15.5 kcal/mol

Reactant: C/C=C(/N)C(C)(S)CC
Product: C.C/C=C(/N)C(=S)CC
Reaction energy: +12.3 kcal/mol

* * *

Reactant: NC(=O)[C@H]1CC[C@H](S)CC1
Product: N=C(O)[C@H]1CC[C@H](S)CC1
Reaction energy: +11.6 kcal/mol

Reactant: NC(=O)[C@H]1CC[C@H](S)CC1
Product: CCC(CCC=S)C(N)=O
Reaction energy: +20.6 kcal/mol

Reactant: NC(=O)[C@H]1CC[C@H](S)CC1
Product: N=C=O.SC1CCCCC1
Reaction energy: +17.1 kcal/mol

* * *

Reactant: C=C(O)C(O)(CN)C(=C)F
Product: C/C(F)=C(\O)CN.C=C=O
Reaction energy: +14.9 kcal/mol

Reactant: C=C(O)C(O)(CN)C(=C)F
Product: C=C(F)/C(O)=C(/C)O.C=N
Reaction energy: +22.9 kcal/mol

Reactant: C=C(O)C(O)(CN)C(=C)F
Product: C=C(O)/C(O)=C(\C)F.C=N
Reaction energy: +22.4 kcal/mol

Reactant: C=C(O)C(O)(CN)C(=C)F
Product: C=C(O)[C@@]1(CN)O[C@]1(C)F
Reaction energy: +2.5 kcal/mol

Reactant: C=C(O)C(O)(CN)C(=C)F
Product: C#CF.C/C(O)=C(\O)CN
Reaction energy: +57.6 kcal/mol